Lowest calculated barriers found (electronic energies, gas phase; products apart; from a machine-learned potential, ±3 kJ/mol)

{"reactant": "CN[C@@](O)(F)[C@@H](OC)ON", "reactions_kj_mol": [{"product": "CNC(=O)C(OC)ON.F", "barrier": 110, "reaction_energy": -13, "type": "loss of hydrogen fluoride"}, {"product": "CN.COC(ON)C(=O)F", "barrier": 147, "reaction_energy": 56, "type": "loss of methylamine"}, {"product": "C/N=C(\\O)C(OC)ON.F", "barrier": 198, "reaction_energy": 66, "type": "loss of hydrogen fluoride"}, {"product": "C/N=C(/F)C(OC)ON.O", "barrier": 284, "reaction_energy": 88, "type": "loss of water"}]}